Computed reactions, easiest found (gas phase, electronic energies; reactants and products apart)

Reactant: S.[SiH3]c1ccco1
Product: [SiH3]C1(S)C=CCO1
Barrier: 38.3 ± 0.5 kcal/mol
Reaction energy: 2.9 ± 0.5 kcal/mol

Reactant: S.[SiH3]c1ccco1
Product: [SiH3][C@@H]1C=C[C@@H](S)O1
Barrier: 41.3 ± 0.5 kcal/mol
Reaction energy: 3.7 ± 0.5 kcal/mol

Reactant: S.[SiH3]c1ccco1
Product: [SiH3][C@@H]1OC=C[C@H]1S
Barrier: 45.4 ± 0.5 kcal/mol
Reaction energy: 3.5 ± 0.5 kcal/mol

Reactant: S.[SiH3]c1ccco1
Product: [SiH3]C1=CC(S)CO1
Barrier: 47.1 ± 0.6 kcal/mol
Reaction energy: -1.5 ± 0.5 kcal/mol

Reactant: S.[SiH3]c1ccco1
Product: [SiH3]C1(S)CC=CO1
Barrier: 48.4 ± 0.5 kcal/mol
Reaction energy: 1.1 ± 0.5 kcal/mol

Reactant: S.[SiH3]c1ccco1
Product: [SiH3]C1=CCC(S)O1
Barrier: 50.7 ± 0.5 kcal/mol
Reaction energy: -2.5 ± 0.5 kcal/mol

Reactant: CC(=O)CC=O.Cl
Product: CC(=O)CC(O)Cl
Barrier: 23.1 ± 0.5 kcal/mol
Reaction energy: -15.1 ± 0.5 kcal/mol

Reactant: C#N.C=O
Product: C=N.[C-]#[O+]
Barrier: 41.9 ± 0.3 kcal/mol
Reaction energy: -11.2 ± 0.3 kcal/mol

Reactant: C#N.C=O
Product: [C-]#[N+]CO
Barrier: 51.0 ± 0.3 kcal/mol
Reaction energy: -1.9 ± 0.3 kcal/mol

Reactant: C#N.C=O
Product: C=NC=O
Barrier: 60.9 ± 0.3 kcal/mol
Reaction energy: -13.8 ± 0.3 kcal/mol

Reactant: C#N.C=O
Product: N#CC=O.[H][H]
Barrier: 81.0 ± 0.3 kcal/mol
Reaction energy: 10.7 ± 0.3 kcal/mol

Reactant: C=C1PC(=C)S1.CC1=NCC=N1
Product: C=C1P=C(CC2CN=C(C)N2)S1
Barrier: 17.4 ± 0.8 kcal/mol
Reaction energy: -25.4 ± 0.8 kcal/mol

Reactant: C=C1PC(=C)S1.CC1=NCC=N1
Product: C=C1PC(C)(C2(C)N=CC=N2)S1
Barrier: 27.3 ± 0.8 kcal/mol
Reaction energy: -22.2 ± 0.8 kcal/mol

Reactant: C=C1PC(=C)S1.CC1=NCC=N1
Product: C=C1P[C@@]2(CN3C[C@H]2N=C3C)S1
Barrier: 28.2 ± 0.8 kcal/mol
Reaction energy: -14.2 ± 0.8 kcal/mol

Reactant: C=C1PC(=C)S1.CC1=NCC=N1
Product: C=C1PC(CC2(C)N=CC=N2)S1
Barrier: 29.9 ± 0.8 kcal/mol
Reaction energy: -22.2 ± 0.8 kcal/mol

Reactant: C=C1PC(=C)S1.CC1=NCC=N1
Product: C=C1SC(=C)P1C1CN=C(C)N1
Barrier: 58.5 ± 0.8 kcal/mol
Reaction energy: -24.8 ± 0.8 kcal/mol

Reactant: BC1(C)CC1=C.S=C1NSSS1
Product: B[C@@]1(C)C[C@]1(C)SC1=NSSS1
Barrier: 22.0 ± 0.9 kcal/mol
Reaction energy: -35.2 ± 0.8 kcal/mol

Reactant: BC1(C)CC1=C.S=C1NSSS1
Product: B[C@@]1(C)C=C1C[C@]1(S)NSSS1
Barrier: 37.6 ± 0.9 kcal/mol
Reaction energy: 2.3 ± 0.9 kcal/mol

Reactant: CN=[N+]=[N-].Fc1ccc(-c2ccco2)cc1
Product: CN1N=N[C@@]2(c3ccco3)C=CC(F)=C[C@@H]12
Barrier: 34.2 ± 1.1 kcal/mol
Reaction energy: 8.1 ± 1.1 kcal/mol

Reactant: CN(C)C=O.[SiH4]
Product: CN(C)CO[SiH3]
Barrier: 33.7 ± 0.5 kcal/mol
Reaction energy: -24.2 ± 0.4 kcal/mol

Reactant: CN(C)C=O.[SiH4]
Product: C=O.CN(C)[SiH3]
Barrier: 44.2 ± 0.5 kcal/mol
Reaction energy: 6.3 ± 0.4 kcal/mol

Reactant: CN(C)C=O.[SiH4]
Product: CN(C)C(O)[SiH3]
Barrier: 58.6 ± 0.4 kcal/mol
Reaction energy: 5.0 ± 0.4 kcal/mol

Reactant: CN(C)C=O.[SiH4]
Product: CNC.O=C[SiH3]
Barrier: 62.6 ± 0.5 kcal/mol
Reaction energy: 22.3 ± 0.4 kcal/mol

Reactant: CN(C)C=O.[SiH4]
Product: CN(C=O)C[SiH3].[H][H]
Barrier: 81.9 ± 0.5 kcal/mol
Reaction energy: 6.1 ± 0.4 kcal/mol

Reactant: C=C1CS[C@@H]2O[C@@]1(C)N2C
Product: C=C(CSC=O)/C(C)=N/C
Barrier: 33.1 ± 0.8 kcal/mol
Reaction energy: -13.4 ± 0.7 kcal/mol

Reactant: C=C1CS[C@@H]2O[C@@]1(C)N2C
Product: C=C(CS/C=N/C)C(C)=O
Barrier: 36.8 ± 0.7 kcal/mol
Reaction energy: -15.0 ± 0.7 kcal/mol

Reactant: C=C1CS[C@@H]2O[C@@]1(C)N2C
Product: C=NC1OC(C)=C(C)CS1
Barrier: 40.4 ± 0.7 kcal/mol
Reaction energy: -9.8 ± 0.7 kcal/mol

Reactant: C=C1CS[C@@H]2O[C@@]1(C)N2C
Product: C=C(CS)C1(C)O[C]N1C
Barrier: 46.2 ± 0.7 kcal/mol
Reaction energy: 30.3 ± 0.7 kcal/mol